Easiest reactions found, calculated (electronic energies, gas phase; products apart; ±0.7 kcal/mol)

{
  "reactant": "C=C(C)C(O)(O)CC(N)=O",
  "reactions_kcal_mol": [
    {
      "product": "C=C(C)C(=O)O.C=C(N)O",
      "reaction_energy": 24,
      "barrier": 36
    },
    {
      "product": "C=C(C)C(=O)CC(N)=O.O",
      "reaction_energy": 9,
      "barrier": 44,
      "type": "loss of water"
    },
    {
      "product": "C=C(C)/C(O)=C/C(N)=O.O",
      "reaction_energy": 7,
      "barrier": 72,
      "type": "loss of water"
    },
    {
      "product": "CC1(C)NC(=O)CC1(O)O",
      "reaction_energy": -11,
      "barrier": 77
    },
    {
      "product": "CC1COC(=N)CC1(O)O",
      "reaction_energy": 8,
      "barrier": 78
    },
    {
      "product": "C=CC.NC(=O)CC(=O)O",
      "reaction_energy": 4,
      "barrier": 84,
      "type": "loss of propene"
    },
    {
      "product": "CC1CNC(=O)CC1(O)O",
      "reaction_energy": -11,
      "barrier": 84
    },
    {
      "product": "C=C(C)C(C)(O)O.N=C=O",
      "reaction_energy": 19,
      "barrier": 90,
      "type": "loss of isocyanic acid"
    }
  ]
}

---

{
  "reactant": "Cc1ccc(C(C)(O)O)cc1",
  "reactions_kcal_mol": [
    {
      "product": "CC(=O)c1ccc(C)cc1.O",
      "reaction_energy": 5,
      "barrier": 46,
      "type": "loss of water"
    },
    {
      "product": "C=C(O)c1ccc(C)cc1.O",
      "reaction_energy": 18,
      "barrier": 68,
      "type": "loss of water"
    },
    {
      "product": "C.Cc1ccc(C(=O)O)cc1",
      "reaction_energy": -6,
      "barrier": 79,
      "type": "loss of methane"
    }
  ]
}

---

{
  "reactant": "N#CCC(O)(O)CCO",
  "reactions_kcal_mol": [
    {
      "product": "N#CCC(=O)CCO.O",
      "reaction_energy": 12,
      "barrier": 43,
      "type": "loss of water"
    },
    {
      "product": "C=C=N.O=C(O)CCO",
      "reaction_energy": 26,
      "barrier": 51
    },
    {
      "product": "N#C/C=C(/O)CCO.O",
      "reaction_energy": 14,
      "barrier": 66,
      "type": "loss of water"
    },
    {
      "product": "C=O.CC(O)(O)CC#N",
      "reaction_energy": 21,
      "barrier": 96,
      "type": "loss of formaldehyde"
    },
    {
      "product": "N=C=CC(O)(O)CCO",
      "reaction_energy": 28,
      "barrier": 97
    }
  ]
}